Computed reactions and their energies (gas phase, no zero-point energy; reactants and products apart; ±3 kJ/mol)

reaction, reaction energy (kJ/mol)
Br.C[Si](C)(C)c1ccco1 >> C[Si](C)(C)C1(Br)C=CCO1  -4
Br.C[Si](C)(C)c1ccco1 >> C[Si](C)(C)[C@@H]1C=C[C@@H](Br)O1  4
Br.C[Si](C)(C)c1ccco1 >> C[Si](C)(C)[C@@H]1OC=C[C@H]1Br  5
Br.C[Si](C)(C)c1ccco1 >> C[Si](C)(C)C1(Br)CC=CO1  -5
Br.C[Si](C)(C)c1ccco1 >> C[Si](C)(C)C1=CCC(Br)O1  -16
Cl.FC(F)(F)c1ccc(-c2ccco2)cc1 >> FC(F)(F)c1ccc(C2(Cl)C=CCO2)cc1  17
Cl.FC(F)(F)c1ccc(-c2ccco2)cc1 >> FC(F)(F)c1ccc(C2=CC(Cl)CO2)cc1  -3
Cl.FC(F)(F)c1ccc(-c2ccco2)cc1 >> FC(F)(F)c1ccc(C2(Cl)CC=CO2)cc1  13
Cl.FC(F)(F)c1ccc(-c2ccco2)cc1 >> FC(F)(F)c1ccc([C@@H]2OC=C[C@H]2Cl)cc1  16
Cl.FC(F)(F)c1ccc(-c2ccco2)cc1 >> FC(F)(F)C1=CCC(Cl)(c2ccco2)C=C1  82
Cl.FC(F)(F)c1ccc(-c2ccco2)cc1 >> FC(F)(F)C1=CC=C(c2ccco2)CC1Cl  53
Cl.FC(F)(F)c1ccc(-c2ccco2)cc1 >> FC(F)(F)C1=CC/C(=C2\OC=CC2Cl)C=C1  118
Cl.FC(F)(F)c1ccc(-c2ccco2)cc1 >> FC(F)(F)C1=C[C@@H](Cl)[C@H](c2ccco2)C=C1  80
Cl.O=[N+]([O-])c1ccco1 >> O=[N+]([O-])[C@@H]1C=C[C@@H](Cl)O1  -23
Cl.O=[N+]([O-])c1ccco1 >> [O-]/[N+](O)=C1/OC=CC1Cl  48
Cl.O=[N+]([O-])c1ccco1 >> O=[N+]([O-])C1(Cl)C=CCO1  -3
Cl.O=[N+]([O-])c1ccco1 >> Clc1ccco1.O=NO  -9
Cl.O=[N+]([O-])c1ccco1 >> O=[N+]([O-])C1(Cl)CC=CO1  -3
Cl.O=[N+]([O-])c1ccco1 >> O=Nc1ccco1.OCl  130